Computed reactions, easiest found (gas phase, electronic energies; relative to separate molecules)

reaction, barrier, reaction energy (kcal/mol)
C/N=C\N.C=P -> C=NC(N)PC | 22.2 ± 0.4 | -17.0 ± 0.4
C/N=C\N.C=P -> CPN(C)C=N | 26.4 ± 0.5 | -34.5 ± 0.4
C/N=C\N.C=P -> C=NC(N)CP | 27.0 ± 0.4 | -15.3 ± 0.4
C/N=C\N.C=P -> C/N=C\NPC | 34.8 ± 0.4 | -32.8 ± 0.4
C/N=C\N.C=P -> CN(C=N)CP | 35.8 ± 0.4 | -21.3 ± 0.4
O=NC(=O)F.O=[NH+][O-] -> O=NOC(O)(F)N=O | 12.2 ± 2.1 | -19.5 ± 2.1